Calculated reaction energies (electronic energies, gas phase; products apart; closed-shell steps only; from a machine-learned potential, ±0.02 eV)

# C[C@@]12C[C@]1(C(=O)F)N2
  CC1=[NH+]/C(=C(/[O-])F)C1   ΔE -0.02 eV  (ring opening)
  C=C(C(C)=N)C(=O)F   ΔE -1.67 eV
  C=C(C)C(=N)C(=O)F   ΔE -1.49 eV
  CC1=NC(C(=O)F)C1   ΔE -1.26 eV

---

# NC1=C(Cl)N=CC1
  NC1=CCN=C1Cl   ΔE -0.21 eV  ([1,5] hydrogen shift)
  NC1C=CN=C1Cl   ΔE 0.23 eV  ([1,5] hydrogen shift)
  N=C1CCN=C1Cl   ΔE -0.15 eV  ([1,5] hydrogen shift)

---

# CC(N)(P)OCON
  CC(N)POCON   ΔE -0.67 eV
  CC(N)=P.NOCO   ΔE 0.26 eV

---

# C/C=C1\C(C)CP1CF
  C/C=C1/CP(F)CC1C   ΔE -1.90 eV
  C/C=C\C1(C)CP1CF   ΔE 0.19 eV

---

# CCN1N=C1C
  C/C=N\C(C)=N   ΔE -2.07 eV
  CCN=C=NC   ΔE -1.68 eV
  C=C.CC1N=N1   ΔE 0.42 eV  (loss of ethylene)
  CCN1CC1=N   ΔE -0.77 eV

---

# CC1OC=C=CC1=N
  CC1C(=N)C=C1C=O   ΔE -1.52 eV  ([1,3] shift of a group)
  C#CCC(=N)C(C)=O   ΔE -1.42 eV